Lowest calculated barriers found (electronic energies, gas phase; relative to separate molecules; ±2 kJ/mol)

Start: C#CS(C)(=O)=O.C#N
→ CS1(=O)=C=CN=CO1: barrier 130 kJ/mol; ΔE 42 kJ/mol  ([4+2] cycloaddition)
→ CS(=O)(O)=C=CC#N: barrier 166 kJ/mol; ΔE 10 kJ/mol  (addition)
→ CS1(=O)=C=CC=NO1: barrier 215 kJ/mol; ΔE 167 kJ/mol  ([4+2] cycloaddition)
→ C#CS(=C)(=O)OC=N: barrier 235 kJ/mol; ΔE 179 kJ/mol  (addition)
→ C#CS(C)(=O)=NC=O: barrier 239 kJ/mol; ΔE 28 kJ/mol
→ C=C=S(C)(=O)OC#N: barrier 329 kJ/mol; ΔE 114 kJ/mol  (addition)